Lowest calculated barriers found (gas phase, electronic energies; products apart; closed-shell steps only)

reactant: C=C[C@]1(F)C[C@@H](Br)CN1
product: C=CC1=NCC(Br)C1.F
barrier: 157 ± 3 kJ/mol
reaction energy: 38 ± 3 kJ/mol

reactant: C=C[C@]1(F)C[C@@H](Br)CN1
product: C=CC1=CC(Br)CN1.F
barrier: 164 ± 3 kJ/mol
reaction energy: 45 ± 3 kJ/mol

reactant: C=C[C@]1(F)C[C@@H](Br)CN1
product: C=C=C1CC(Br)CN1.F
barrier: 194 ± 3 kJ/mol
reaction energy: 127 ± 3 kJ/mol

reactant: C=C[C@]1(F)C[C@@H](Br)CN1
product: Br.C=CC1(F)CC=CN1
barrier: 257 ± 3 kJ/mol
reaction energy: 72 ± 3 kJ/mol

reactant: C=C[C@]1(F)C[C@@H](Br)CN1
product: C[C@@H]1N2C[C@H](Br)C[C@@]12F
barrier: 300 ± 3 kJ/mol
reaction energy: 48 ± 3 kJ/mol

reactant: CC(N)(CCl)CCl
product: CCC(N)(Cl)CCl
barrier: 248 ± 2 kJ/mol
reaction energy: -11 ± 2 kJ/mol

reactant: CC(N)(CCl)CCl
product: CC1(CCl)CN1.Cl
barrier: 251 ± 2 kJ/mol
reaction energy: 125 ± 2 kJ/mol

reactant: CC(N)(CCl)CCl
product: CC([NH3+])([CH-]Cl)CCl
barrier: 277 ± 2 kJ/mol
reaction energy: 253 ± 2 kJ/mol

reactant: CC(N)(CCl)CCl
product: C=C(CCl)CCl.N
barrier: 325 ± 2 kJ/mol
reaction energy: 80 ± 2 kJ/mol

reactant: CC(N)(CCl)CCl
product: C/C(N)=C\Cl.CCl
barrier: 368 ± 2 kJ/mol
reaction energy: 99 ± 2 kJ/mol

reactant: CC(N)(CCl)CCl
product: CC(=N)CCl.CCl
barrier: 433 ± 2 kJ/mol
reaction energy: 83 ± 2 kJ/mol

reactant: O=C1C[C@H]2C(=C=S)[C@@H]12
product: C=CC(=C=S)C=C=O
barrier: 87 ± 2 kJ/mol
reaction energy: -70 ± 2 kJ/mol

reactant: O=C1C[C@H]2C(=C=S)[C@@H]12
product: O=C1CC=CC1=C=S
barrier: 212 ± 3 kJ/mol
reaction energy: -183 ± 2 kJ/mol

reactant: O=C1C[C@H]2C(=C=S)[C@@H]12
product: C=C1OC(=S)C2=CC12
barrier: 241 ± 9 kJ/mol
reaction energy: 87 ± 2 kJ/mol

reactant: O=C1C[C@H]2C(=C=S)[C@@H]12
product: O=C1C=CC1C=C=S
barrier: 272 ± 9 kJ/mol
reaction energy: -53 ± 2 kJ/mol

reactant: O=C1C[C@H]2C(=C=S)[C@@H]12
product: O=C1C=CC(C=S)=C1
barrier: 292 ± 3 kJ/mol
reaction energy: -168 ± 2 kJ/mol

reactant: O=C(Cl)C1(F)OCNC=C1O
product: C=N/C=C(/O)C(=O)C(=O)Cl.F
barrier: 176 ± 3 kJ/mol
reaction energy: 68 ± 3 kJ/mol

reactant: O=C(Cl)C1(F)OCNC=C1O
product: O[C@]1(Cl)OC2=CNCO[C@@]21F
barrier: 262 ± 3 kJ/mol
reaction energy: 115 ± 3 kJ/mol

reactant: O=C(Cl)C1(F)OCNC=C1O
product: OC1=CN2CO[C@]1(F)[C@]2(O)Cl
barrier: 319 ± 3 kJ/mol
reaction energy: 95 ± 3 kJ/mol